Calculated reactions, lowest barriers found (electronic energies, gas phase; products apart; closed-shell steps only; from a machine-learned potential)

{"reactant": "CO[C@H](C(C)C)[C@@](C)(O)F", "reactions_kcal_mol": [{"product": "COC(C(C)=O)C(C)C.F", "barrier": 45, "reaction_energy": 9, "error": 1, "type": "loss of hydrogen fluoride"}, {"product": "C=C(O)C(OC)C(C)C.F", "barrier": 52, "reaction_energy": 18, "error": 1, "type": "loss of hydrogen fluoride"}, {"product": "C=C(F)C(OC)C(C)C.O", "barrier": 78, "reaction_energy": 23, "error": 1, "type": "loss of water"}, {"product": "CC[C@](O)(F)[C@H](O)C(C)C", "barrier": 115, "reaction_energy": -13, "error": 2}]}

{"reactant": "CC=C=C(CC)C(N)CBr", "reactions_kcal_mol": [{"product": "C=C.CCC#CC(N)CBr", "barrier": 60, "reaction_energy": 29, "error": 1, "type": "loss of ethylene"}, {"product": "CC=C=C(CC)C([NH3+])[CH-]Br", "barrier": 64, "reaction_energy": 59, "error": 1, "type": "[1,3] hydrogen shift"}, {"product": "CC=C=C(/C=C/Br)CC.N", "barrier": 71, "reaction_energy": 15, "error": 1, "type": "loss of ammonia"}, {"product": "C/C=C/[C@]1(CC)N[C@H]1CBr", "barrier": 74, "reaction_energy": -1, "error": 1}, {"product": "CBr.CC=C=C(C=N)CC", "barrier": 108, "reaction_energy": 17, "error": 1, "type": "loss of bromomethane"}, {"product": "CCC1=C[C@H](C)N[C@@H]1CBr", "barrier": 108, "reaction_energy": -24, "error": 1}]}

{"reactant": "CN1[C@H]2N=C[C@]21Cl", "reactions_kcal_mol": [{"product": "Cn1cncc1Cl", "barrier": 26, "reaction_energy": -76, "error": 2, "type": "ring opening"}, {"product": "C=NC1NC=C1Cl", "barrier": 36, "reaction_energy": -24, "error": 1}, {"product": "C=NC1(Cl)C=NC1", "barrier": 37, "reaction_energy": -31, "error": 1}, {"product": "C/N=C1/C=NC1Cl", "barrier": 38, "reaction_energy": -34, "error": 2}]}

{"reactant": "BC1=CC(C)OC1", "reactions_kcal_mol": [{"product": "BC(=C)CC(C)=O", "barrier": 47, "reaction_energy": -2, "error": 1}, {"product": "[BH3-]C1=CC(C)[O+]=C1", "barrier": 49, "reaction_energy": 32, "error": 1, "type": "[1,3] hydrogen shift"}, {"product": "B/C(=C/C=C)CO", "barrier": 67, "reaction_energy": 11, "error": 1}, {"product": "BC(C=O)/C=C\\C", "barrier": 69, "reaction_energy": 7, "error": 2}]}